[R]CC(=O)OC(=O)CBr: calculated barriers for 6 substituents R (electronic energies, gas phase; products apart; lowest routes found; machine-learned potential, ±3 kJ/mol)

R = 4-chlorophenyl: O=C(CBr)OC(=O)Cc1ccc(Cl)cc1 → O=C(O)Cc1ccc(Cl)cc1.O=C=CBr

| R | barrier relative to R = H (kJ/mol) | reaction energy (kJ/mol) |
|---|---|---|
| silyl | -3 | 125 |
| 4-chlorophenyl | -1 | 124 |
| H | 0 | 125 |
| trifluoromethoxy | 9 | 117 |
| difluoromethyl | 10 | 119 |
| methoxymethyl | 11 | 125 |
(R = H: 164 kJ/mol)